Isomers, calculated energies in kcal/mol (gas phase, electronic energies; best shapes found; ±0.6 kcal/mol)

CC(C)(C)C[C@H]1C[C@H](O)NC1=O  0
CC(C)(C)CC(CC=O)C(N)=O  5
CC(C)(C)CC(/C=C/O)C(N)=O  16
CC(C)(C)CC(CC=O)C(=N)O  20
CC(C)(C)CC1=C(N)OC(O)C1  21
CC(C)(C)C[C@H]1C=CO[C@@]1(N)O  25
CC(C)(C)C/C(CC=O)=C(/[NH3+])[O-]  45

C=C=CC(=C)COC=C  0
C=C=CCC(=C)OC=C  1
C#C/C=C/CCOC=C  4
C=C=C[C@H]1C[C@H]1OC=C  11

C=C1C[C@H](C)[C@@H](C)[C@@H]1C  0
C=C(CCC)/C(C)=C/C  15
CCCC1=C(C)C(C)C1  21

C=CC(=C)C(N)C(C)=O  0
C=C1CCOC(=C)C1N  6
C=CC(=C)C(N)C(=C)O  13
C=C1CCO[C@H]2C[C@@]12N  16
N[C@H]1[C@@]23CCO[C@@]12CC3  34